Calculated relative energies of isomers, kcal/mol (gas phase, no zero-point energy; best shapes found; from a machine-learned potential, ±0.6 kcal/mol)

C=C1CN/C1=N\NS < C=C1CN/C1=[NH+]\N[S-] < CC12CN1/C2=N\NS
0, 21, 31